Computed reactions and their energies (gas phase, electronic energies; products apart; ±0.4 kcal/mol)

# OC1(S)CC=N1
1. C=C/N=C(/O)S; energy change -16.9 kcal/mol
2. N=CCC(O)=S; energy change -22.2 kcal/mol
3. O.S=C1CC=N1; energy change 12.3 kcal/mol
4. O=C1CC=N1.S; energy change 6.1 kcal/mol
5. OC1=NC(S)C1; energy change -10.1 kcal/mol